Easiest reactions found, calculated (electronic energies, gas phase; relative to separate molecules; ±4 kJ/mol)

**C[C@H]1C[C@]1(C)P.NOCSC=O**

| product | reaction energy (kJ/mol) | barrier (kJ/mol) | kind |
|---|---|---|---|
| C[C@H]1C[C@]1(C)P[C@H](O)SCON | -53 | 159 | addition |

**CCN(O)SP.O=C1CCPC1**

| product | reaction energy (kJ/mol) | barrier (kJ/mol) | kind |
|---|---|---|---|
| CCN(O)S[PH2]1OC12CCPC2 | 67 | 84 | [2+1] cycloaddition |
| CCN(OC(=O)CCPC)SP | -54 | 267 |  |
| CCPCC(=O)PSN(O)CC | -32 | 301 |  |